Computed reactions, easiest found (gas phase, electronic energies; relative to the pair in contact; products in contact; closed-shell steps only; from a machine-learned potential, ±0.7 kcal/mol)

Reactions of CC#[O+].CC(=O)C/C=C/C#N
1. CC(=O)C/C=C/C#[N+]C(C)=O; reaction energy -2.0 kcal/mol   barrier 1.1 kcal/mol  (addition)
2. CC(=O)CC=C=C=NC(C)=[OH+]; reaction energy 17.8 kcal/mol   barrier 37.5 kcal/mol  (addition)

---

Reactions of N#C/C=C\CF.[Cl-]
1. C#CCF.Cl.[C-]#N; reaction energy 64.0 kcal/mol   barrier 78.7 kcal/mol  (loss of hydrogen chloride)
2. C#CC#N.CF.[Cl-]; reaction energy 29.6 kcal/mol   barrier 92.4 kcal/mol  (loss of fluoromethane)

---

Reactions of N#C/C=C/CC(=O)O.[Br-]
1. Br.N#C/C=C/C=C(\[O-])O; reaction energy 19.1 kcal/mol   barrier 21.3 kcal/mol  (hydrogen transfer between molecules)
2. Br.N#C/C=C/CC(=O)[O-]; reaction energy 24.1 kcal/mol   barrier 58.9 kcal/mol
3. O=C(O)C/C=C\Br.[C-]#N; reaction energy 47.2 kcal/mol   barrier 74.2 kcal/mol  (substitution at carbon)